Isomers by computed energy, kJ/mol (gas phase, electronic energies; best shapes found; ±3 kJ/mol)

| isomer | energy |
|---|---|
| C=NC(O)(CBr)ON | 0 |
| CN(O)C1(CBr)NO1 | 181 |
| C/[N+](O)=C(\CBr)O[NH-] | 315 |

| isomer | energy |
|---|---|
| C[C@H]1CCCSN[C@@H]1F | 0 |
| C[C@@H](CCC=S)[C@H](N)F | 26 |
| C[C@@H](C/C=C/S)[C@H](N)F | 29 |
| C[C@]1([C@H](N)F)CC[C@H]1S | 30 |
| C[C@H]1CC[C@H]([S-])[NH2+][C@@H]1F | 63 |

| isomer | energy |
|---|---|
| CC(=O)NC(O)/C=C/C=O | 0 |
| C/C(O)=N\C(O)/C=C/C=O | 62 |
| CC(=O)N[C@@H]1O[C@H]1CC=O | 71 |
| CC(=O)N1[C@H](CC=O)[C@@H]1O | 86 |
| CC(=O)N1[C@H](/C=C\O)[C@@H]1O | 120 |

| isomer | energy |
|---|---|
| N#C[C@@H]1OC=CC[C@H]1O | 0 |
| N#C[C@@H]1OC=CC[C@@H]1O | 1 |
| N#CCC(O)/C=C/C=O | 1 |
| N#C[C@@H]1[C@@H](O)[C@H]1/C=C\O | 70 |
| N#CC[C@@H]1O[C@H]1/C=C\O | 73 |
| C=C=NC(C=O)/C=C\O | 125 |

| isomer | energy |
|---|---|
| CC1(Cl)CN=CCO1 | 0 |
| CC(=O)C/N=C\CCl | 26 |
| C/C(Cl)=C\N=C/CO | 70 |

| isomer | energy |
|---|---|
| C=C(C)C(=O)/C=C\CO | 0 |
| C=C(C)/C(O)=C/C=C/O | 9 |
| C[C@@H]1C[C@@H](/C=C/O)C1=O | 12 |